Computed activation energies (electronic energies, gas phase; relative to separate molecules; closed-shell steps only; from a machine-learned potential)

Reactions of C[BH2-][NH2+]CCCO
- CBNCCCO.[H][H]: barrier 42.5 ± 0.5 kcal/mol  (loss of hydrogen)
- BNCCCO.C: barrier 46.3 ± 0.5 kcal/mol  (loss of methane)
- CBN.CCCO: barrier 81.5 ± 0.7 kcal/mol
- C=CCO.C[BH2-][NH3+]: barrier 94.6 ± 0.5 kcal/mol
- C=O.C[BH2-][NH2+]CC: barrier 95.8 ± 0.5 kcal/mol  (loss of formaldehyde)

Reactions of CC1C(O)=NC(N)=C1Cl
- CC1=C(Cl)C(N)=NC1O: barrier 34.9 ± 0.6 kcal/mol  ([1,5] hydrogen shift)
- CC1=C(O)N=C(N)C1Cl: barrier 40.9 ± 0.6 kcal/mol  ([1,5] hydrogen shift)
- CC1C(=O)NC(N)=C1Cl: barrier 42.9 ± 0.6 kcal/mol  ([1,3] hydrogen shift)
- CC1(O)C=C(Cl)C(N)=N1: barrier 44.5 ± 0.6 kcal/mol  ([1,5] shift of a group)
- CC1(Cl)C=C(O)N=C1N: barrier 61.9 ± 0.7 kcal/mol  ([1,5] shift of a group)
- CC1C(O)=[NH+]C([NH-])=C1Cl: barrier 64.3 ± 0.6 kcal/mol  ([1,3] hydrogen shift)
- CC/C(Cl)=C(/N)N=C=O: barrier 82.8 ± 0.7 kcal/mol

Reactions of NCCN1CN1SN
- C=CN1CN1SN.N: barrier 68.4 ± 0.6 kcal/mol  (loss of ammonia)

Reactions of C=C(C)C[C@@H](C)[C@H](F)CC
- C=C(C)C.C=CC(F)CC: barrier 61.3 ± 0.7 kcal/mol
- C=C(C)C/C(C)=C\CC.F: barrier 61.6 ± 0.7 kcal/mol  (loss of hydrogen fluoride)
- C[C@H]1CCC[C@@H](F)[C@H](C)C1: barrier 106.1 ± 0.7 kcal/mol

Reactions of O=C(S)CCS
- OC(=S)CCS: barrier 32.5 ± 0.4 kcal/mol  ([1,3] hydrogen shift)
- OC1(S)CCS1: barrier 47.1 ± 0.4 kcal/mol
- O=C1CCS1.S: barrier 48.4 ± 0.5 kcal/mol  (loss of hydrogen sulfide)
- C=C(O)S.C=S: barrier 49.7 ± 0.4 kcal/mol
- O/C(S)=C\CS: barrier 56.6 ± 0.4 kcal/mol
- O=C=CCS.S: barrier 66.7 ± 0.4 kcal/mol  (loss of hydrogen sulfide)
- C=CC(=O)S.S: barrier 68.9 ± 0.4 kcal/mol  (loss of hydrogen sulfide)
- O/C(S)=C/CS: barrier 71.8 ± 0.4 kcal/mol  ([1,3] hydrogen shift)
- CCS.O=C=S: barrier 73.2 ± 0.4 kcal/mol

Reactions of C=NC(S)CS.O=C(O)c1conn1
- O=C(O)[C@@H]1N=NO[C@H]1C/N=C(\S)CS: barrier 37.8 ± 1.0 kcal/mol  (addition)
- C=NC(CS)SN1NC(C(=O)O)=CO1: barrier 53.7 ± 2.3 kcal/mol  (addition)
- C=N[C@@H](S)[C@H](S)[C@H]1ON=NC1=C(O)O: barrier 59.9 ± 1.0 kcal/mol  (addition)

Reactions of CC(C)C(C)(Cl)OCO
- C=C(OCO)C(C)C.Cl: barrier 31.3 ± 0.7 kcal/mol  (loss of hydrogen chloride)
- CC(C)=C(C)OCO.Cl: barrier 33.7 ± 0.6 kcal/mol  (loss of hydrogen chloride)
- C=O.CC(C)C(C)(O)Cl: barrier 48.5 ± 0.6 kcal/mol  (loss of formaldehyde)
- CC(=O)C(C)C.OCCl: barrier 52.5 ± 0.6 kcal/mol

Reactions of C[SiH2]C(C)(N)C#CCl
- C[SiH2]C(Cl)=C=C(C)N: barrier 43.3 ± 0.6 kcal/mol  ([1,3] shift of a group)
- C[Si@@H]1C(Cl)=C[C@]1(C)N: barrier 54.0 ± 0.6 kcal/mol
- C[SiH2]C1(C)[C-]=C(Cl)[NH2+]1: barrier 55.0 ± 0.6 kcal/mol  (ring closure (ring of 4))
- C[Si@@H]1/C(=C\Cl)[C@]1(C)N: barrier 55.8 ± 0.6 kcal/mol
- C#CCl.C[SiH2]C(C)=N: barrier 67.3 ± 0.6 kcal/mol
- C=C(C#CCl)[SiH2]C.N: barrier 70.7 ± 0.6 kcal/mol  (loss of ammonia)
- C[C@@]12[NH2+][C-]1[C@@H](Cl)C[SiH2]2: barrier 75.1 ± 2.1 kcal/mol